Hydrogen shift: 6 computed examples (electronic energies, gas phase; closed-shell steps only)

barrier, reaction energy in kcal/mol
- C=C=C1C=[O+][BH2-]C1(C)O → C=C=C1COBC1(C)O: 36.0 ± 0.6, -28.2 ± 0.6
- O=CO[C@@H](C=O)[C@H]1CC=NN1 → O=CO[C@@H](C=O)[C@H]1C=C[N-][NH2+]1: 65.1 ± 0.8, 35.7 ± 0.8
- CC1=NC[SiH2]C1 → CC1=[NH+]C[SiH-]C1: 73.5 ± 0.5, 36.4 ± 0.4
- CCC(=O)C1=CCCSC1 → CC/C([O-])=C1\CCC=[S+]C1: 68.5 ± 0.7, 50.0 ± 2.1
- CC1=CNC[Si](C)(Br)CC1=O → C[C@@H]1C=[NH+]C[Si@@](C)(Br)C=C1[O-]: 64.8 ± 0.8, 30.6 ± 0.8
- FCC1=CNCC1S → FC[C@@H]1C=[NH+][CH-][C@@H]1S: 61.0 ± 0.6, 32.7 ± 0.6